Addition, calculated (gas phase, no zero-point energy; relative to separate molecules; from a machine-learned potential, ±4 kJ/mol)

(barrier; kJ/mol)
- C=C(O)CCP.CSC(=O)C=O → CSC(=O)C(O)CC(=O)CCP: 43
- NC1C(F)=C1Br.SC1=CSCN1 → N[C@@H]1[C@H](Br)[C@@]1(F)[C@H]1SCN=C1S: 80
- C=C1OC1=C=O.C[C@@H]1OC[C@@H]1S → C=C1O[C@H]1C(=O)S[C@H]1CO[C@H]1C: 87
- C=C(OC)SC.C=CCC(=O)Cl → COC(C)(C/C=C/C(=O)Cl)SC: 132
- C=C1CSSC1.CN1CC1P → CN1CC1PCC1CSSC1: 194
- CSSC(C)=S.OC1CS[SiH2]1 → CSS[C@@H](C)SO[C@@H]1CS[SiH2]1: 230